Isomers by computed energy, kcal/mol (gas phase, no zero-point energy; best shapes found; machine-learned potential, ±0.5 kcal/mol)

CCC1C=CCCO1 < CC/C=C/CCC=O < C1CO[C@@H]2CC[C@@H]2C1 < C/C=C/C=C\CCO ≈ C=C/C=C\C(O)CC
0, 3, 6, 11, 11

CC(=O)NCC(C)F < C[C@@]1(O)C[C@H](F)CN1 < CC(=O)CC(F)CN
0, 13, 15

CCC(Br)OCN < NCOCCCBr ≈ CC(Br)COCN
0, 4, 4

O=S(=O)(O)OCCC(F)(F)F < O=S(=O)([O-])[OH+]CCC(F)(F)F < O=S1(O)(O)OC1CC(F)(F)F
0, 13, 60